Calculated reaction energies (gas phase, electronic energies; reactants and products apart; ±0.6 kcal/mol)

Reactant: CNC1=C(C)C1OC
Product: CN[C]/C(C)=C\OC
Reaction energy: 3.2 kcal/mol

Reactant: CNC1=C(C)C1OC
Product: C=O.CNC1C=C1C
Reaction energy: 19.1 kcal/mol

Reactant: CNC1=C(C)C1OC
Product: C/N=C1C=C\1C.CO
Reaction energy: 17.4 kcal/mol

Reactant: CNC1=C(C)C1OC
Product: C/N=C/C(C)=C/OC
Reaction energy: -34.5 kcal/mol


Reactant: CC(=N)SN.CC(P)OC=O
Product: C[C@@H](OC=O)P[C@@](C)(N)SN
Reaction energy: -13.2 kcal/mol

Reactant: CC(=N)SN.CC(P)OC=O
Product: C=C(N[C@@H](O)O[C@H](C)P)SN
Reaction energy: 9.0 kcal/mol